Calculated barriers (gas phase, no zero-point energy; relative to separate molecules; closed-shell steps only)

{
 "reactant": "CC(N)N(C)C(=O)C(C)(C)C",
 "reactions_kcal_mol": [
  {
   "product": "C=CN(C)C(=O)C(C)(C)C.N",
   "barrier": 76.8,
   "error": 0.8,
   "type": "loss of ammonia"
  },
  {
   "product": "C=NC(C)N.CC(C)(C)C=O",
   "barrier": 82.5,
   "error": 0.8
  },
  {
   "product": "C.CN(C=N)C(=O)C(C)(C)C",
   "barrier": 95.7,
   "error": 2.1,
   "type": "loss of methane"
  }
 ]
}

---

{
 "reactant": "CCC(C=N)SCO",
 "reactions_kcal_mol": [
  {
   "product": "C=O.CCC(S)C=N",
   "barrier": 56.8,
   "error": 0.6,
   "type": "loss of formaldehyde"
  },
  {
   "product": "C=C.N/C=C/SCO",
   "barrier": 67.6,
   "error": 0.6,
   "type": "loss of ethylene"
  },
  {
   "product": "C#N.CCCSCO",
   "barrier": 102.6,
   "error": 0.6,
   "type": "loss of hydrogen cyanide"
  }
 ]
}

---

{
 "reactant": "C=NC(=C)N(CN)OC",
 "reactions_kcal_mol": [
  {
   "product": "C=N/C(C)=N\\CN.C=O",
   "barrier": 29.0,
   "error": 0.7,
   "type": "loss of formaldehyde"
  },
  {
   "product": "C=N/C(C)=N/CN.C=O",
   "barrier": 35.8,
   "error": 0.7,
   "type": "loss of formaldehyde"
  },
  {
   "product": "C=C1NCNCN1OC",
   "barrier": 48.8,
   "error": 0.6
  },
  {
   "product": "C=N.C=NC(=C)[N-][OH+]C",
   "barrier": 60.3,
   "error": 0.6
  }
 ]
}

---

{
 "reactant": "CC1=C=C(N)B1",
 "reactions_kcal_mol": [
  {
   "product": "CC1=[BH-]C1=C=[NH2+]",
   "barrier": 21.0,
   "error": 0.4,
   "type": "[1,2] shift of a group"
  },
  {
   "product": "B=C(N)C#CC",
   "barrier": 25.7,
   "error": 0.4,
   "type": "ring opening"
  },
  {
   "product": "CC1=CC(=N)B1",
   "barrier": 43.1,
   "error": 0.4,
   "type": "[1,3] hydrogen shift"
  },
  {
   "product": "CC1=C2B1C2N",
   "barrier": 48.9,
   "error": 0.4
  },
  {
   "product": "CC1B2C(N)=C21",
   "barrier": 53.1,
   "error": 0.4
  }
 ]
}

---

{
 "reactant": "COc1ccc(-c2ccc(Cl)cc2)cc1",
 "reactions_kcal_mol": [
  {
   "product": "Clc1ccc([C@H]2C=C[C@@]3(C=C2)CO3)cc1",
   "barrier": 94.8,
   "error": 1.1
  }
 ]
}

---

{
 "reactant": "CC1(S)NCC(O)=C=C1O",
 "reactions_kcal_mol": [
  {
   "product": "CC1(S)NCC(O)=CC1=O",
   "barrier": 27.4,
   "error": 0.7,
   "type": "[1,3] hydrogen shift"
  },
  {
   "product": "CC1([S-])[NH2+]CC(O)=C=C1O",
   "barrier": 29.3,
   "error": 0.7,
   "type": "[1,3] hydrogen shift"
  },
  {
   "product": "CC1=NCC(O)=C=C1O.S",
   "barrier": 36.8,
   "error": 0.7,
   "type": "loss of hydrogen sulfide"
  },
  {
   "product": "C[C@@]12NCC(O)=C[C@]1(O)S2",
   "barrier": 41.7,
   "error": 0.7
  },
  {
   "product": "C=C(O)C#CO.CC(=N)S",
   "barrier": 59.6,
   "error": 0.7,
   "type": "retro-[4+2] cycloaddition"
  },
  {
   "product": "CC(=S)NCC(O)=C=CO",
   "barrier": 63.8,
   "error": 0.7
  }
 ]
}

---

{
 "reactant": "CNC1(S)CC1.NOCOC=O",
 "reactions_kcal_mol": [
  {
   "product": "CNC1(SC(O)OCON)CC1",
   "barrier": 47.5,
   "error": 0.8,
   "type": "addition"
  }
 ]
}

---

{
 "reactant": "C[BH2-]O/C(OCS(C)=O)=[O+]\\C",
 "reactions_kcal_mol": [
  {
   "product": "C.CBOC(=O)OCS(C)=O",
   "barrier": 53.4,
   "error": 0.8,
   "type": "loss of methane"
  }
 ]
}

---

{
 "reactant": "C=CC(=C)C.O=Cc1ccccc1",
 "reactions_kcal_mol": [
  {
   "product": "C=CC(=C)CC(O)c1ccccc1",
   "barrier": 29.6,
   "error": 0.5,
   "type": "addition"
  },
  {
   "product": "C=C(C)[C@@H]1C[C@H]2C=C[C@@H]1C=C2C=O",
   "barrier": 33.4,
   "error": 0.6,
   "type": "[4+2] cycloaddition"
  },
  {
   "product": "CC1=CC[C@@H]2C=CC(C=O)=C[C@@H]2C1",
   "barrier": 38.5,
   "error": 0.5,
   "type": "[4+2] cycloaddition"
  },
  {
   "product": "CC1=CC[C@@H]2C(C=O)=CC=C[C@@H]2C1",
   "barrier": 38.5,
   "error": 0.6,
   "type": "[4+2] cycloaddition"
  },
  {
   "product": "C=CC(=C)C[C@@H]1C=CC=C[C@H]1C=O",
   "barrier": 51.6,
   "error": 0.6,
   "type": "addition"
  }
 ]
}

---

{
 "reactant": "Brc1ccccc1.O=[O+][O-]",
 "reactions_kcal_mol": [
  {
   "product": "BrC1=C[C@@H]2OOO[C@@H]2C=C1",
   "barrier": 13.4,
   "error": 0.7,
   "type": "[3+2] cycloaddition"
  },
  {
   "product": "BrC1=CC=C[C@@H]2OOO[C@H]12",
   "barrier": 13.6,
   "error": 0.7,
   "type": "cycloaddition"
  },
  {
   "product": "Br[C@@]12C=CC=C[C@@H]1OOO2",
   "barrier": 15.3,
   "error": 0.7,
   "type": "cycloaddition"
  }
 ]
}

---

{
 "reactant": "O=C(CF)/N=C/c1cccs1",
 "reactions_kcal_mol": [
  {
   "product": "[O-]C(=C\\F)/[NH+]=C/c1cccs1",
   "barrier": 61.1,
   "error": 0.8,
   "type": "[1,3] hydrogen shift"
  },
  {
   "product": "O=C(CF)/N=C/C=C=CC=S",
   "barrier": 108.4,
   "error": 0.8
  }
 ]
}

---

{
 "reactant": "CN(C)c1cccc(C2CO2)c1",
 "reactions_kcal_mol": [
  {
   "product": "CN(C)c1cccc(CC=O)c1",
   "barrier": 53.3,
   "error": 2.2
  },
  {
   "product": "CC(=O)c1cccc(N(C)C)c1",
   "barrier": 65.4,
   "error": 2.2
  }
 ]
}